Lowest calculated barriers found (electronic energies, gas phase; relative to separate molecules; products apart, ions in contact; closed-shell steps only)

Start: CCC1CBC(=N)O1
→ CCC1C[BH-](C#[NH+])O1: ΔE 39 ± 2 kJ/mol   Ea = 98 ± 2 kJ/mol
→ BCC(CC)OC#N: ΔE 92 ± 2 kJ/mol   Ea = 377 ± 9 kJ/mol
Start: CC(=N)OC(=O)CO
→ CC#N.O=C(O)CO: ΔE 1 ± 2 kJ/mol   Ea = 91 ± 2 kJ/mol
→ C=C=N.O=C(O)CO: ΔE 117 ± 2 kJ/mol   Ea = 184 ± 2 kJ/mol
→ C=C(N)OC(=O)CO: ΔE 34 ± 2 kJ/mol   Ea = 294 ± 2 kJ/mol
→ CC(=N)O/C(O)=C\O: ΔE 78 ± 2 kJ/mol   Ea = 323 ± 2 kJ/mol
Start: CC(=O)OCC(=O)OC(=O)CS(C)=O
→ CC(=O)OCC(=O)O/C([O-])=C/[S+](C)O: ΔE 50 ± 4 kJ/mol   Ea = 179 ± 4 kJ/mol
→ C=[S+]C.CC(=O)OCC(=O)OC(=O)[O-]: ΔE 69 ± 4 kJ/mol   Ea = 204 ± 4 kJ/mol
→ [CH2-][S+](O)CC(=O)OC(=O)COC(C)=O: ΔE 122 ± 4 kJ/mol   Ea = 218 ± 4 kJ/mol
→ [CH2-][S+]1CC(O)(OC(=O)COC(C)=O)O1: ΔE 116 ± 4 kJ/mol   Ea = 256 ± 4 kJ/mol
→ CC(=O)OCC(=O)O/C(O)=C/S(C)=O: ΔE 42 ± 4 kJ/mol   Ea = 291 ± 4 kJ/mol
→ CC(=O)O/C=C(/O)OC(=O)CS(C)=O: ΔE 81 ± 4 kJ/mol   Ea = 319 ± 4 kJ/mol
Start: BC(=C)N.CC/C=C/C=N
→ C=C(N)BC(CC)CC=N: ΔE -112 ± 3 kJ/mol   Ea = -4 ± 3 kJ/mol
→ BC(=[NH2+])CC(/C=C\[NH-])CC: ΔE 40 ± 9 kJ/mol   Ea = 60 ± 3 kJ/mol
Start: FC1CN=CCN1
→ C1=NCC=NC1.F: ΔE 53 ± 2 kJ/mol   Ea = 172 ± 2 kJ/mol
→ C1=CNCC=N1.F: ΔE 59 ± 2 kJ/mol   Ea = 177 ± 2 kJ/mol
→ C=CN=C.N=CF: ΔE 142 ± 2 kJ/mol   Ea = 277 ± 2 kJ/mol
→ FCC1N=CCN1: ΔE 21 ± 2 kJ/mol   Ea = 311 ± 2 kJ/mol
→ FC1C=N[CH-]C[NH2+]1: ΔE 229 ± 2 kJ/mol   Ea = 315 ± 2 kJ/mol
→ C=NCC/N=C\F: ΔE 75 ± 2 kJ/mol   Ea = 360 ± 2 kJ/mol
→ C/N=C\C/N=C\F: ΔE 80 ± 2 kJ/mol   Ea = 465 ± 2 kJ/mol
→ C/N=C\C/N=C/F: ΔE 85 ± 2 kJ/mol   Ea = 481 ± 2 kJ/mol
Start: CC(=O)OC(=O)CC1CC1
→ CC(=O)O.O=C=CC1CC1: ΔE 106 ± 2 kJ/mol   Ea = 160 ± 2 kJ/mol
→ C=C=O.O=C(O)CC1CC1: ΔE 106 ± 2 kJ/mol   Ea = 161 ± 2 kJ/mol
→ C=C(O)OC(=O)CC1CC1: ΔE 77 ± 2 kJ/mol   Ea = 316 ± 2 kJ/mol
→ CC/C=C/C(=O)OC(C)=O: ΔE -38 ± 2 kJ/mol   Ea = 324 ± 9 kJ/mol
→ CC(=O)O/C(O)=C/C1CC1: ΔE 62 ± 2 kJ/mol   Ea = 329 ± 2 kJ/mol
Start: S=C=CCCl
→ C=CC(=S)Cl: ΔE -29 ± 1 kJ/mol   Ea = 172 ± 2 kJ/mol
→ C=C=C=S.Cl: ΔE 115 ± 1 kJ/mol   Ea = 204 ± 2 kJ/mol
→ SC#CCCl: ΔE 60 ± 1 kJ/mol   Ea = 254 ± 1 kJ/mol
→ S=C/C=C/Cl: ΔE -20 ± 1 kJ/mol   Ea = 258 ± 1 kJ/mol
Start: C=C(O)BCC.CN(O)C(F)Cl
→ C/N=C(/F)Cl.C=C(O)[BH-]([OH2+])CC: ΔE -149 ± 4 kJ/mol   Ea = 325 ± 4 kJ/mol